Calculated start, saddle point and product (electronic energies, gas phase; machine-learned potential, ±0.6 kcal/mol)

C/N=C/SN=C(C)C → C=C(C)N1SC1NC

Reactant (Å):
C 2.80 0.87 -3.02
N 2.55 0.81 -1.59
C 1.39 0.44 -1.23
S 0.99 0.32 0.46
N -0.63 -0.15 0.24
C -1.33 -0.36 1.29
C -2.76 -0.76 1.10
C -0.81 -0.23 2.69
H 3.07 1.89 -3.29
H 1.93 0.56 -3.62
H 3.64 0.23 -3.26
H 0.57 0.17 -1.90
H -3.42 -0.05 1.60
H -2.94 -1.74 1.55
H -3.01 -0.79 0.04
H -0.45 0.79 2.87
H -1.58 -0.46 3.43
H 0.03 -0.90 2.84

Transition state (Å), 47 kcal/mol above it:
C 1.24 1.58 -1.36
N 1.50 0.41 -0.53
C 1.33 -0.78 -1.04
S 1.22 -2.18 -0.02
N -0.49 -1.78 -0.02
C -0.81 -0.79 0.81
C -2.26 -0.37 0.69
C 0.04 -0.04 1.64
H 0.30 2.03 -1.06
H 1.17 1.29 -2.41
H 2.04 2.30 -1.23
H 1.09 -0.88 -2.10
H -2.33 0.72 0.58
H -2.80 -0.64 1.59
H -2.72 -0.85 -0.16
H 1.01 0.45 0.54
H -0.41 0.71 2.26
H 0.92 -0.54 2.04

Product (Å), at 23 kcal/mol:
C 0.89 1.51 -1.63
N 1.39 0.50 -0.71
C 0.92 -0.81 -0.91
S 1.54 -2.14 0.14
N -0.09 -1.45 -0.08
C -0.64 -0.69 1.00
C -1.82 0.11 0.56
C -0.22 -0.76 2.26
H -0.19 1.67 -1.58
H 1.15 1.22 -2.64
H 1.39 2.45 -1.41
H 0.83 -1.06 -1.96
H -1.55 0.83 -0.21
H -2.25 0.65 1.40
H -2.58 -0.55 0.13
H 1.36 0.77 0.27
H -0.75 -0.22 3.03
H 0.64 -1.37 2.54

Changing bonds at start, saddle and product (Å; atoms numbered as listed): C8–H16 1.09, 1.54, 2.97; N2–H16 5.37, 1.17, 1.01; C3–N5 2.57, 2.32, 1.46


N#COc1ccccc1.[Cl-] → N#CCl.[O-]c1ccccc1 (substitution at carbon)

Reactant (Å):
C -0.40 -2.99 -0.57
N -0.55 -4.03 -0.08
O -0.25 -1.86 -1.17
C -0.11 -0.71 -0.35
C 0.10 0.48 -1.02
C 0.24 1.64 -0.27
C 0.17 1.58 1.12
C -0.04 0.37 1.77
C -0.18 -0.80 1.03
H 0.16 0.56 -2.10
H 0.40 2.55 -0.82
H 0.28 2.49 1.70
H -0.09 0.32 2.85
H -0.35 -1.75 1.52
Cl 0.61 2.76 -3.43

Transition state (Å), 29 kcal/mol above it:
C -0.81 -2.13 -2.27
N -0.78 -2.93 -1.42
O -0.46 -0.12 -1.88
C -0.14 0.21 -0.67
C 0.84 1.21 -0.42
C 1.17 1.62 0.86
C 0.57 1.03 1.98
C -0.38 0.03 1.76
C -0.73 -0.38 0.48
H 1.31 1.67 -1.29
H 1.91 2.40 1.00
H 0.83 1.35 2.98
H -0.85 -0.44 2.62
H -1.46 -1.16 0.34
Cl -1.03 -1.77 -3.90

Product (Å), at 17 kcal/mol:
C -1.99 -3.96 -2.16
N -2.62 -4.93 -2.35
O 0.25 -0.58 -1.65
C 0.35 0.16 -0.61
C 0.98 1.45 -0.65
C 1.10 2.25 0.47
C 0.60 1.85 1.71
C -0.02 0.60 1.79
C -0.14 -0.22 0.68
H 1.37 1.77 -1.61
H 1.58 3.22 0.37
H 0.69 2.49 2.58
H -0.42 0.26 2.74
H -0.63 -1.18 0.77
Cl -1.11 -2.60 -1.89

Bond lengths, start to saddle to product (Å; atoms in order): C1–O3 1.28, 2.07, 4.09; C1–Cl15 6.50, 1.68, 1.65